Easiest reactions found, calculated (gas phase, electronic energies; reactants and products apart; closed-shell steps only)

CC/C(=N/C)SC
  C.C=NC(=S)CC   activation energy 290 ± 2 kJ/mol, ΔE = +67 ± 2 kJ/mol  (loss of methane)

* * *

S/N=C1/CO1
  C=C([O-])N=[SH+]   activation energy 111 ± 9 kJ/mol, ΔE = +19 ± 8 kJ/mol  (ring opening)

* * *

C[SiH2][C@@H](CCN)[C@@](C)(F)Cl
  C=C(F)C(CCN)[SiH2]C.Cl   activation energy 210 ± 3 kJ/mol, ΔE = +88 ± 3 kJ/mol  (loss of hydrogen chloride)
  C[SiH2]/C(CCN)=C(\C)Cl.F   activation energy 250 ± 3 kJ/mol, ΔE = +51 ± 3 kJ/mol  (loss of hydrogen fluoride)
  C=C(Cl)C(CCN)[SiH2]C.F   activation energy 250 ± 3 kJ/mol, ΔE = +65 ± 3 kJ/mol  (loss of hydrogen fluoride)
  C=C[C@H]([SiH2]C)[C@@](C)(F)Cl.N   activation energy 292 ± 3 kJ/mol, ΔE = +58 ± 3 kJ/mol  (loss of ammonia)
  C=N.C[SiH2][C@@H](C)[C@@](C)(F)Cl   activation energy 356 ± 9 kJ/mol, ΔE = +89 ± 3 kJ/mol

* * *

CON(N)C(C)(N)O
  C=O.CC(N)(O)NN   activation energy 198 ± 9 kJ/mol, ΔE = -51 ± 2 kJ/mol  (loss of formaldehyde)
  CON(N)C(C)=N.O   activation energy 203 ± 3 kJ/mol, ΔE = +52 ± 2 kJ/mol  (loss of water)

* * *

N#CC#C/[S+]=C\C1=[BH-]OC1
  N#CC1[C]SC=C2COB21   activation energy 186 ± 3 kJ/mol, ΔE = +54 ± 3 kJ/mol
  N#C/C=C1/[S+]=CC2=[BH-]OC21   activation energy 203 ± 3 kJ/mol, ΔE = -109 ± 3 kJ/mol

* * *

BSCCC=C.C=N/C=C1/CO1
  C=CCCSB[C@@H](N=C)[C@H]1CO1   activation energy 43 ± 4 kJ/mol, ΔE = -155 ± 4 kJ/mol  (addition)

* * *

CC=C=C(CN)NCC
  C=C.CC=C=C(N)CN   activation energy 320 ± 3 kJ/mol, ΔE = +85 ± 3 kJ/mol  (loss of ethylene)
  C=CC#CNCC.CN   activation energy 360 ± 9 kJ/mol, ΔE = +122 ± 3 kJ/mol  (loss of methylamine)

* * *

C=NC(=C\O)/C(O)=C(\C)Cl
  C=[NH+]C(=C\[O-])/C(O)=C(\C)Cl   activation energy 82 ± 3 kJ/mol, ΔE = +39 ± 3 kJ/mol  ([1,4] hydrogen shift)
  C/N=C(C=O)/C(O)=C(\C)Cl   activation energy 150 ± 3 kJ/mol, ΔE = +9 ± 3 kJ/mol  ([1,5] hydrogen shift)
  C=NC1=C(O)[C@@](C)(Cl)[C@@H]1O   activation energy 162 ± 3 kJ/mol, ΔE = +34 ± 3 kJ/mol  (ring closure (ring of 4))